Calculated reactions and barriers (gas phase, electronic energies; products apart; closed-shell steps only)

reactant: CS[C@@H:1]1[C@@](C)(CO)S[BH:3][CH2:2]1
product: CS[C@@H:1]1[C@@](C)(CO)S[B:3]1[CH3:2]
bonds: broken C1–C2, B3–H4; formed C1–B3, C2–H4
reaction energy: 3.9 ± 0.7 kcal/mol
barrier: 71.4 ± 0.7 kcal/mol

reactant: CS[C@H]1CB[S:1][C@:2]1(C)[CH2:3]O
product: CSC(CB[SH:1])/[C:2](C)=[CH:3]\O
bonds: broken S1–C2, C3–H4; formed S1–H4
reaction energy: 15.2 ± 0.7 kcal/mol
barrier: 71.8 ± 0.8 kcal/mol

reactant: CS[C@H]1CBS[C@:1]1(C)[CH2:2][OH:3]
product: CS[C@H]1CBS[C@H:1]1C.[CH2:2]=[O:3]
bonds: broken C1–C2, O3–H4; formed C1–H4
reaction energy: 20.8 ± 0.7 kcal/mol
barrier: 94.0 ± 0.7 kcal/mol

reactant: CS[C@H:1]1CBS[C@@:2]1(CO)[CH3:3]
product: CS[CH2:1]CBS[C:2](CO)=[CH2:3]
bonds: broken C1–C2, C3–H4; formed C1–H4
reaction energy: 25.1 ± 0.7 kcal/mol
barrier: 117.3 ± 0.7 kcal/mol

reactant: CO[C:1]1=C[N:2]([OH:3])SC1
product: CO[C:1]1([OH:3])C=[N:2]SC1
bonds: broken N2–O3; formed C1–O3
reaction energy: -43.9 ± 0.6 kcal/mol
barrier: 29.4 ± 0.6 kcal/mol

reactant: COC1=C[N:1]([OH:2])S[CH2:3]1
product: COc1c[n:1]s[cH:3]1.[OH2:2]
bonds: broken N1–O2, C3–H4; formed O2–H4
reaction energy: -48.9 ± 0.6 kcal/mol
barrier: 35.8 ± 0.6 kcal/mol

reactant: COC1=[CH:1][N:2](O)[S:3]C1
product: COC1=[CH:1]/[S:3](=[N:2]/O)C1
bonds: broken C1–N2; formed C1–S3
reaction energy: 40.0 ± 0.6 kcal/mol
barrier: 86.6 ± 2.1 kcal/mol

reactant: CC1=[C:1](C)OC[CH:2]1[Br:3]
product: CC1=[CH:2]CO[C:1]1(C)[Br:3]
bonds: broken C2–Br3; formed C1–Br3
reaction energy: 0.1 ± 0.6 kcal/mol
barrier: 22.9 ± 0.6 kcal/mol

reactant: CC1=C(C)[O:3][CH2:2][CH:1]1Br
product: CC(/C(C)=[C:1](/Br)[CH3:2])=[O:3]
bonds: broken C1–H4, C2–O3; formed C2–H4
reaction energy: 2.5 ± 0.6 kcal/mol
barrier: 74.9 ± 0.6 kcal/mol

reactant: C/C=C1\C[NH:1][CH2:2][O:3]C1=[O:4]
product: C/C=C(\C[N:1]=[CH2:2])C(=[O:3])[OH:4]
bonds: broken N1–H5, C2–O3; formed O4–H5
reaction energy: 4.9 ± 0.6 kcal/mol
barrier: 41.3 ± 0.6 kcal/mol

reactant: O=C1OC[NH:2]C/C1=C\[CH3:1]
product: [O-]C1=C(C=[CH2:1])C[NH2+:2]CO1
bonds: broken C1–H3; formed N2–H3
reaction energy: 45.7 ± 0.6 kcal/mol
barrier: 61.2 ± 0.6 kcal/mol

reactant: C/C=C1\CN[CH2:1][O:2][C:3]1=O
product: C/C=C(\CN[CH:1]=[O:2])[CH:3]=O
bonds: broken C1–H4, O2–C3; formed C3–H4
reaction energy: -2.2 ± 0.6 kcal/mol
barrier: 73.3 ± 0.6 kcal/mol

reactant: C/[CH:1]=C1/C(=O)OC[NH:3][CH2:2]1
product: C[CH:1]1C(=[CH2:2])C(=O)OC[NH:3]1
bonds: broken C2–N3; formed C1–N3
reaction energy: 0.1 ± 0.6 kcal/mol
barrier: 79.5 ± 2.1 kcal/mol

reactant: O=[C:3]1/C(=C/[CH3:1])CNC[O:2]1
product: O=[C:3]=C(C=[CH2:1])CNC[OH:2]
bonds: broken C1–H4, O2–C3; formed O2–H4
reaction energy: 31.1 ± 0.6 kcal/mol
barrier: 94.7 ± 0.7 kcal/mol